Calculated barriers (gas phase, electronic energies; relative to separate molecules; closed-shell steps only; from a machine-learned potential)

C=NC(C)(S)[NH2:4].C[C:1]12O[S+:2]1[C-:3]2CO>>C=N[C@](C)(S)[NH:4][C@@:3]1(CO)[C@H:1](C)O[S:2]1
broken C1–S2, N4–H5; formed C1–H5, C3–N4
activation energy 66.8 ± 0.9 kcal/mol

C=NC(C)(S)[NH2:4].C[C:1]12O[S+:2]1[C-:3]2CO>>C=N[C@](C)(S)[NH:4][C@:3]1(CO)[C@@H:1](C)O[S:2]1
broken C1–S2, N4–H5; formed C1–H5, C3–N4
activation energy 67.9 ± 2.2 kcal/mol

FC(F)C/[CH:1]=[O+]/[BH3-:2]>>FC(F)C[CH2:1]O[BH2:2]
broken B2–H3; formed C1–H3
activation energy 15.8 ± 0.5 kcal/mol

[BH3-]/[O+]=C/[CH2:1][CH:2](F)[F:3]>>[BH3-]/[O+]=C/[CH:1]=[CH:2]/F.[FH:3]
broken C1–H4, C2–F3; formed F3–H4
activation energy 61.9 ± 0.5 kcal/mol

[BH3-]/[O+]=[CH:1]/[CH2:2][CH:3](F)[F:4]>>F[CH:3]=[CH2:2].[BH3-]/[O+]=[CH:1]/[F:4]
broken C1–C2, C3–F4; formed C1–F4
activation energy 64.2 ± 0.5 kcal/mol

[BH3-]/[O+:2]=C/[CH2:1]C(F)F>>[BH3-][OH+:2]/C=[CH:1]/C(F)F
broken C1–H3; formed O2–H3
activation energy 71.9 ± 0.5 kcal/mol